Calculated reactions, lowest barriers found (electronic energies, gas phase; reactants and products apart; closed-shell steps only; from a machine-learned potential)

reactant: CC[C@@]12CS[C@]1(N)[C@@H](C)O2
product: CC[C@]1(CS)O[C@H](C)C1=N
barrier: 158 ± 3 kJ/mol
reaction energy: 0 ± 3 kJ/mol

reactant: CC[C@@]12CS[C@]1(N)[C@@H](C)O2
product: CCC1(CS)OC(C)=C1N
barrier: 186 ± 3 kJ/mol
reaction energy: 28 ± 3 kJ/mol

reactant: CC[C@@]12CS[C@]1(N)[C@@H](C)O2
product: CCC1=CS[C@]1(N)[C@@H](C)O
barrier: 283 ± 3 kJ/mol
reaction energy: -17 ± 3 kJ/mol

reactant: CC[C@@]12CS[C@]1(N)[C@@H](C)O2
product: C=COC1(CC)CS[C-]1[NH3+]
barrier: 327 ± 3 kJ/mol
reaction energy: 261 ± 3 kJ/mol

reactant: CC[C@@]12CS[C@]1(N)[C@@H](C)O2
product: CCOC1(CC)CSC1=N
barrier: 333 ± 9 kJ/mol
reaction energy: -24 ± 3 kJ/mol

reactant: C=C(C)SC[Si](C)(CC)CC
product: CC[Si@@]1(C)CSC(C)(C)[C@H]1C
barrier: 272 ± 9 kJ/mol
reaction energy: -77 ± 3 kJ/mol

reactant: C=C(C)SC[Si](C)(CC)CC
product: CC[Si](C)(CC)CSC1CC1
barrier: 342 ± 9 kJ/mol
reaction energy: 36 ± 3 kJ/mol

reactant: C=C(C)SC[Si](C)(CC)CC
product: C=C=C.CC[Si](C)(CC)CS
barrier: 375 ± 3 kJ/mol
reaction energy: 158 ± 3 kJ/mol

reactant: C=C(C)SC[Si](C)(CC)CC
product: C=C(C)SC/[Si](C)=C\C.CC
barrier: 401 ± 3 kJ/mol
reaction energy: 213 ± 3 kJ/mol

reactant: C#C[C@@]1(C(=C)C)O[C@H]2N[C@H]21
product: C#C/C(=C\NC=O)C(=C)C
barrier: 157 ± 9 kJ/mol
reaction energy: -246 ± 3 kJ/mol

reactant: C#C[C@@]1(C(=C)C)O[C@H]2N[C@H]21
product: C=C=C(OC1C=N1)C(=C)C
barrier: 211 ± 3 kJ/mol
reaction energy: -12 ± 3 kJ/mol

reactant: C#C[C@@]1(C(=C)C)O[C@H]2N[C@H]21
product: C#C[C@](O)(C(=C)C)[C@H]1C=N1
barrier: 224 ± 3 kJ/mol
reaction energy: -12 ± 3 kJ/mol

reactant: C#C[C@@]1(C(=C)C)O[C@H]2N[C@H]21
product: C#C[C-](/[O+]=C\C=N)C(=C)C
barrier: 233 ± 3 kJ/mol
reaction energy: 37 ± 9 kJ/mol

reactant: C#C[C@@]1(C(=C)C)O[C@H]2N[C@H]21
product: C#CC(=O)C(=C)C.C1=CN1
barrier: 298 ± 3 kJ/mol
reaction energy: 173 ± 3 kJ/mol

reactant: CC(=O)C(=C=C=O)CN1CC1
product: C=C([O-])C1=CC(=O)[N+]2(CC2)C1
barrier: 191 ± 3 kJ/mol
reaction energy: 21 ± 3 kJ/mol

reactant: CC(=O)C(=C=C=O)CN1CC1
product: CC1=C2CN3C[C@@H]3[C@H]2C(=O)O1
barrier: 198 ± 9 kJ/mol
reaction energy: -165 ± 3 kJ/mol

reactant: CC(=O)C(=C=C=O)CN1CC1
product: CC/N=C/C(=C=C=O)C(C)=O
barrier: 294 ± 9 kJ/mol
reaction energy: -78 ± 3 kJ/mol

reactant: NCC1(O)CS1.OC(F)(F)S
product: NCC(O)(S)CSC(O)(F)F
barrier: 243 ± 3 kJ/mol
reaction energy: -77 ± 3 kJ/mol

reactant: OCO/C=N/O
product: C=O.O=CNO
barrier: 102 ± 2 kJ/mol
reaction energy: 49 ± 2 kJ/mol

reactant: OCO/C=N/O
product: O=CN(O)CO
barrier: 219 ± 2 kJ/mol
reaction energy: -42 ± 2 kJ/mol

reactant: OCO/C=N/O
product: C=O.O/C=N/O
barrier: 227 ± 2 kJ/mol
reaction energy: 70 ± 2 kJ/mol